N=CCC(F)(F)F with 6 partners: lowest computed barriers found (gas phase, no zero-point energy; reactants and products apart; closed-shell steps only; machine-learned potential, ±0.6 kcal/mol)

| partner | products | barrier (kcal/mol) | reaction energy (kcal/mol) |
|---|---|---|---|
| hydrogen fluoride | NC(F)CC(F)(F)F | 32.7 | -15.9 |
| dimethylamine | CN(C)C(N)CC(F)(F)F | 36.8 | -17.8 |
| hydroxylamine | NC(CC(F)(F)F)NO | 39.8 | -19.5 |
| hydrazine | NNC(N)CC(F)(F)F | 43.4 | -19.4 |
| furan | FC(F)(F)/C=C/NC1CC=CO1 | 43.4 | -5.3 |
| silane | FC(F)(F)C/C=N/[SiH3].[H][H] | 45.4 | -3.9 |